Easiest calculated reactions found for O=CCO, by partner (gas phase, no zero-point energy; relative to separate molecules; closed-shell steps only; ±0.5 kcal/mol)

| partner | products | barrier (kcal/mol) | reaction energy (kcal/mol) |
|---|---|---|---|
| nitrone | CN1COC(CO)O1 | 6 | -19 |
| formic acid | O=COC(O)CO | 12 | -12 |
| phosphaethene | CPO/C=C\O | 23 | -29 |
| phenol | O=C1C=CC=C[C@@H]1[C@@H](O)CO | 24 | 1 |
| silane | OCCO[SiH3] | 34 | -41 |
| trimethylphosphine | C[PH](C)(C)C(=O)CO | 72 | 30 |